Loss of water, calculated (electronic energies, gas phase; closed-shell steps only)

(barrier; eV)
- COC(=S)C(O)=C=CO → COC(=S)C#CC=O.O: 1.91 ± 0.03
- CN(CN)C(C)(C)O → C=C(C)N(C)CN.O: 2.34 ± 0.03
- NC(=S)CCC(=O)O → O.O=C1CCC(=S)N1: 2.57 ± 0.02
- C=C(S)C(C)(C)CO → C=C1SCC1(C)C.O: 2.71 ± 0.02
- C[C@@H]([C@H](C)NO)[C@@H](N)O → C[C@H](C=N)[C@H](C)NO.O: 2.72 ± 0.03
- CC[C@@H](NO)[C@H](OC)[C@@H](C)O → CCC(=N)[C@H](OC)[C@@H](C)O.O: 2.75 ± 0.03
- C/C=C/CCC(C)(C)O → C=C(C)CC/C=C/C.O: 3.01 ± 0.02
- CC(O)(CCl)C1=CC1 → C/C(=C\Cl)C1=CC1.O: 3.19 ± 0.02
- C=CC(COCC)C(=O)O → C=CC(=C=O)COCC.O: 3.40 ± 0.02
- N/C=C(\O)CSCO → NC=C=CSCO.O: 3.74 ± 0.02